Calculated start, saddle point and product (electronic energies, gas phase; ±0.6 kcal/mol)

C=C1NC=CC1(O)CCl → C[C@]12NC=C[C@@]1(CCl)O2

Start (Å)
C 2.089 -0.266 -0.283
C 0.836 0.156 -0.439
N 0.429 1.289 -1.165
C -0.947 1.199 -1.383
C -1.506 0.206 -0.682
C -0.437 -0.497 0.110
O -0.498 -1.889 -0.096
C -0.652 -0.161 1.587
Cl 0.479 -1.057 2.650
H 2.920 0.262 -0.729
H 2.299 -1.156 0.288
H 1.026 1.638 -1.895
H -1.428 1.919 -2.024
H -2.553 -0.032 -0.616
H 0.054 -2.306 0.574
H -1.653 -0.454 1.889
H -0.492 0.898 1.769

Saddle point (Å), 46.8 kcal/mol above the start
C 1.921 -0.629 -0.266
C 0.773 0.191 -0.355
N 0.446 1.109 -1.235
C -0.971 1.220 -1.377
C -1.569 0.359 -0.553
C -0.518 -0.435 0.206
O -0.385 -1.732 -0.202
C -0.776 -0.240 1.705
Cl 0.465 -0.990 2.740
H 2.700 -0.484 -1.004
H 2.265 -0.837 0.740
H 1.105 1.543 -1.861
H -1.367 1.926 -2.086
H -2.630 0.236 -0.423
H 1.051 -1.575 -0.398
H -1.718 -0.726 1.945
H -0.821 0.813 1.977

Product (Å), 9.5 kcal/mol from the start
C 2.025 -0.373 -0.073
C 0.605 -0.142 -0.470
N 0.390 0.899 -1.420
C -0.955 1.255 -1.397
C -1.613 0.670 -0.383
C -0.673 -0.285 0.264
O -0.218 -1.312 -0.649
C -0.965 -0.671 1.681
Cl 0.277 -1.660 2.477
H 2.619 -0.553 -0.970
H 2.427 0.501 0.436
H 0.889 0.872 -2.292
H -1.334 1.952 -2.127
H -2.630 0.854 -0.085
H 2.103 -1.238 0.574
H -1.886 -1.250 1.708
H -1.093 0.228 2.278

Changing bonds at start, saddle and product (Å; atoms numbered as listed): O7–H15 0.96, 1.46, 2.62; C1–H15 3.01, 1.29, 1.08; C2–O7 2.47, 2.25, 1.44